Computed activation energies (gas phase, no zero-point energy; relative to separate molecules; closed-shell steps only; machine-learned potential)

CCOC(Cl)[OH:1].O[C:2](C1C=C1)=[S:3]>>CCO[C@H](Cl)[O:1][S:3][C@@H:2](O)C1C=C1
broken O1–H4; formed O1–S3, H4–C2
barrier 77 ± 1 kcal/mol

OC[C@@H](CF)[C@H:1]1N=C[CH2:2]1>>OCC(CF)/[CH:1]=N/C=[CH2:2]
broken C1–C2
barrier 35 ± 1 kcal/mol

FC[C@@H]([C@@H]1C[CH:3]=[N:4]1)[CH2:2][OH:1]>>FC[C@@H]([C@@H]1C[CH2:3][NH:4]1)[CH:2]=[O:1]
broken O1–H5, C2–H6; formed C3–H6, N4–H5
barrier 44 ± 1 kcal/mol

OC[C@@H](CF)[C@@H:1]1[CH2:2][CH:3]=[N:4]1>>OCC(CF)[CH:1]=[CH2:2].[CH:3]#[N:4]
broken C1–N4, C2–C3
barrier 54 ± 2 kcal/mol

FC[C@@H:3]([C@@H]1CC=N1)[CH2:2][OH:1]>>FC[C:3](C1CC=N1)=[CH2:2].[OH2:1]
broken O1–C2, C3–H4; formed O1–H4
barrier 67 ± 1 kcal/mol

FC[C@@H:3]([C@@H]1CC=N1)[CH2:2][OH:1]>>FC[CH2:3]C1CC=N1.[O:1]=[CH2:2]
broken O1–H4, C2–C3; formed C3–H4
barrier 98 ± 1 kcal/mol